Computed activation energies (electronic energies, gas phase; relative to separate molecules; from a machine-learned potential, ±3 kJ/mol)

**CC(Cl)B(O)O.c1cc[nH]c1**
→ C[C@H](Cl)B(O)O[C@H]1CC=CN1: barrier 188 kJ/mol  (addition)
→ C[C@H](Cl)B(O)O[C@@H]1CC=CN1: barrier 193 kJ/mol  (addition)
→ C[C@H](Cl)B(O)O[C@H]1C=CNC1: barrier 220 kJ/mol  (addition)
→ OB(O)[C@H](Cl)C[C@H]1C=CCN1: barrier 330 kJ/mol  (addition)
→ OB(O)[C@H](Cl)C[C@H]1C=C[CH-][NH2+]1: barrier 407 kJ/mol  (addition)